[1,3] hydrogen shift, calculated (electronic energies, gas phase; closed-shell steps only; ±3 kJ/mol)

reaction energy, barrier in kJ/mol
- CC1CSNC(N)=N1 → CC1CSNC(=N)N1: +21, 201
- C/C=N/C(=O)CN → C/C=[NH+]/C([O-])=C/N: +98, 236
- CC(=O)C/C=N/C(=O)CS → C/C(O)=C/C=N/C(=O)CS: -15, 256
- NC(=O)/C=N/C(=O)CS → NC(O)=C=NC(=O)CS: +182, 263
- Fc1cccc(S)c1 → FC1=CC(=S)CC=C1: +94, 266
- C#CC/C=N/C(=O)CC1CCC1 → C#C/C=C\NC(=O)CC1CCC1: -58, 272
- C/C=N/C(=O)CNC(C)=O → C=CNC(=O)CNC(C)=O: -29, 301
- O=NOc1ccc(O)cc1 → O=NOC1=CCC(=O)C=C1: +77, 307
- CC1=NCC(C(C)(C)F)N1 → C=C1NCC(C(C)(C)F)N1: +61, 309
- CC(O)C(=O)C(C)(C)Cl → C/C(O)=C(\O)C(C)(C)Cl: +49, 312